Calculated reactions (electronic energies, gas phase; reactants and products apart; ±0.7 kcal/mol)

CC[CH:1](C)[O:2][N:3](C#[N:4])CC → CC[C:1](C)=[O:2].CC[N:3]=C=[NH:4] (fragmentation): broken C1-H5, O2-N3; formed N4-H5; barrier 33.8 kcal/mol   ΔE -29.2 kcal/mol

CCN(C#N)[O:3][CH:1](CC)[CH3:2] → CCN(C#N)[OH:3].CC[CH:1]=[CH2:2] (fragmentation): broken C1-O3, C2-H4; formed O3-H4; barrier 68.1 kcal/mol   ΔE +22.3 kcal/mol

CCC(C)O[N:1](C#N)[CH2:2][CH3:3] → CCC(C)O[NH:1]C#N.[CH2:2]=[CH2:3] (loss of ethylene): broken N1-C2, C3-H4; formed N1-H4; barrier 81.0 kcal/mol   ΔE +25.9 kcal/mol

CC([O:3][CH:2]=C=[CH2:1])=[S:4] → CC(=[O:3])[S:4][CH2:1]C#[CH:2] ([3,3] sigmatropic shift): broken C2-O3; formed C1-S4; barrier 31.7 kcal/mol   ΔE -14.1 kcal/mol

C=C=[CH:1][O:2]C(C)=[S:3] → C=C=[CH:1][S:3]C(C)=[O:2] ([1,3] shift of a group): broken C1-O2; formed C1-S3; barrier 40.9 kcal/mol   ΔE -16.2 kcal/mol

C=[C:1]=C[O:2][C:3](C)=S → C=[C:1](C=[O:2])[C:3](C)=S ([1,3] shift of a group): broken O2-C3; formed C1-C3; barrier 43.0 kcal/mol   ΔE -23.4 kcal/mol

C=[C:1]=C[O:2][C:3](=S)[CH3:4] → C=[CH:1]C=[O:2].S=[C:3]=[CH2:4] (fragmentation): broken O2-C3, C4-H5; formed C1-H5; barrier 56.4 kcal/mol   ΔE +6.3 kcal/mol

C[C:1]1=[N:2]C(O)C1.FCOC[SiH3:3] → C[C@@H:1]1C[C@H](O)[N:2]1[SiH2:3]COCF (addition): broken Si3-H4; formed C1-H4, N2-Si3; barrier 41.5 kcal/mol   ΔE -40.0 kcal/mol

CC1=[N:1][CH:2]([OH:3])C1.FCOC[SiH3] → CC(C[CH:2]=[O:3])=[NH:1].FCOC[SiH3] (exchange): broken N1-C2, O3-H4; formed N1-H4; barrier 55.3 kcal/mol   ΔE -13.4 kcal/mol